Computed reactions, easiest found (electronic energies, gas phase; products apart; closed-shell steps only; from a machine-learned potential)

Cc1ccnc(C)c1
→ C=C1C=C(C)C=CN1: barrier 71.5 ± 0.6 kcal/mol; ΔE +22.1 ± 0.6 kcal/mol  (hydrogen shift)
→ CC1=CC=N[C@H]2C[C@@H]12: barrier 88.5 ± 2.1 kcal/mol; ΔE +36.7 ± 0.6 kcal/mol
→ CC1=C=CN=C(C)C1: barrier 112.1 ± 0.6 kcal/mol; ΔE +73.5 ± 0.6 kcal/mol

---

CCNC1(OC)C=CO1
→ CCN/C(=C\C=O)OC: barrier 2.6 ± 0.6 kcal/mol; ΔE -35.9 ± 0.6 kcal/mol  (ring opening)
→ C#C.CCNC(=O)OC: barrier 43.0 ± 0.7 kcal/mol; ΔE -10.4 ± 0.7 kcal/mol  (retro-[2+2] cycloaddition)

---

C=C([C@H]1CO1)[C@H](C)OC
→ C/C=C(\C)C1CO1.C=O: barrier 49.3 ± 0.4 kcal/mol; ΔE +10.0 ± 0.4 kcal/mol  (loss of formaldehyde)
→ C/C=C(/C)C1CO1.C=O: barrier 49.4 ± 0.4 kcal/mol; ΔE +11.1 ± 0.4 kcal/mol  (loss of formaldehyde)
→ C=C(C(C)=O)C(C)OC: barrier 64.0 ± 2.0 kcal/mol; ΔE -29.9 ± 0.4 kcal/mol
→ C=CC(=C)C1CO1.CO: barrier 70.1 ± 0.4 kcal/mol; ΔE +16.1 ± 0.4 kcal/mol  (loss of methanol)
→ CO[C@H]1C[C@]1(C)[C@H]1CO1: barrier 80.1 ± 0.4 kcal/mol; ΔE +7.4 ± 0.4 kcal/mol

---

C=C(O)CNC(=C)C
→ C=C1CNC(C)(C)O1: barrier 30.7 ± 0.6 kcal/mol; ΔE -11.6 ± 0.6 kcal/mol
→ C=C(O)CN=C(C)C: barrier 42.9 ± 0.6 kcal/mol; ΔE -4.4 ± 0.6 kcal/mol
→ CC1CCC(=O)CN1: barrier 44.0 ± 0.6 kcal/mol; ΔE -22.5 ± 0.6 kcal/mol
→ C=C(O)CCC(C)=N: barrier 46.9 ± 0.6 kcal/mol; ΔE -7.7 ± 0.6 kcal/mol  ([3,3] sigmatropic shift)
→ CC1=NCC(C)(O)C1: barrier 67.5 ± 0.6 kcal/mol; ΔE -21.9 ± 0.6 kcal/mol
→ C=C(C)N1CC1(C)O: barrier 69.6 ± 0.6 kcal/mol; ΔE +10.8 ± 0.6 kcal/mol
→ C=C=CNC(=C)C.O: barrier 92.1 ± 0.6 kcal/mol; ΔE +30.3 ± 0.6 kcal/mol  (loss of water)

---

OC(Br)CBCCl
→ [OH+]=CC[BH-](Br)CCl: barrier 5.0 ± 0.5 kcal/mol; ΔE -7.0 ± 0.5 kcal/mol  ([1,3] shift of a group)
→ C=CBr.OBCCl: barrier 23.2 ± 0.5 kcal/mol; ΔE -12.5 ± 0.5 kcal/mol
→ CB(Cl)CC(O)Br: barrier 33.0 ± 0.5 kcal/mol; ΔE -41.5 ± 0.5 kcal/mol

---

C/C=C(\O)OCC[SiH3]
→ C=C[SiH3].CCC(=O)O: barrier 35.9 ± 0.6 kcal/mol; ΔE -9.9 ± 0.6 kcal/mol
→ C/C=C(\O)O[SiH3].C=C: barrier 42.0 ± 0.6 kcal/mol; ΔE -4.3 ± 0.6 kcal/mol  (loss of ethylene)
→ CC=C=O.OCC[SiH3]: barrier 45.4 ± 0.6 kcal/mol; ΔE +16.7 ± 0.6 kcal/mol
→ C=CC(=O)OCC[SiH3].[H][H]: barrier 56.8 ± 0.6 kcal/mol; ΔE +11.2 ± 0.6 kcal/mol  (loss of hydrogen)
→ C/C=C(\O[SiH3])OCC: barrier 58.9 ± 0.6 kcal/mol; ΔE -23.2 ± 0.6 kcal/mol

---

SNC1=C2CC(CO2)CS1
→ SN[C][C@]12C[C@H](CO1)CS2: barrier 29.2 ± 0.7 kcal/mol; ΔE +8.7 ± 0.7 kcal/mol  ([1,2] shift of a group)
→ C=CCOC(=C)C(=S)NS: barrier 32.6 ± 0.7 kcal/mol; ΔE -9.9 ± 0.7 kcal/mol
→ SCC1COC(=C=NS)C1: barrier 55.8 ± 0.8 kcal/mol; ΔE -0.2 ± 0.7 kcal/mol

---

C/C(=C\Cl)O[C@H](F)C[C@@H](C)N
→ C/C=C/C(F)O/C(C)=C/Cl.N: barrier 63.1 ± 0.8 kcal/mol; ΔE +15.9 ± 0.8 kcal/mol  (loss of ammonia)
→ C=CCC(F)O/C(C)=C/Cl.N: barrier 74.0 ± 0.8 kcal/mol; ΔE +16.5 ± 0.8 kcal/mol  (loss of ammonia)
→ C/C(O)=C\Cl.CC(N)/C=C/F: barrier 76.6 ± 0.8 kcal/mol; ΔE +23.4 ± 0.8 kcal/mol
→ C=C=CCl.C[C@@H](N)C[C@H](O)F: barrier 85.9 ± 0.8 kcal/mol; ΔE +32.3 ± 0.8 kcal/mol
→ C.C/C(=C\Cl)OC(F)CC=N: barrier 89.1 ± 2.1 kcal/mol; ΔE +17.7 ± 0.8 kcal/mol  (loss of methane)
→ C[C@@H](N)[C@@H]1[C@@H](F)O[C@]1(C)CCl: barrier 98.7 ± 0.8 kcal/mol; ΔE -2.0 ± 0.8 kcal/mol